Calculated reactions (electronic energies, gas phase; relative to separate molecules)

reactant: N=[C:1]1[C@@H:2](C=O)[C@:3]12OCS2
product: O=C/[CH:2]=[C:3]1/OCS1.[NH+]#[C-:1]
bonds: broken C1-C2, C1-C3
barrier: 1.11 ± 0.03 eV

reactant: N=C1[C@@H](C=O)[C@:1]12[O:2][CH2:3][S:4]2
product: N=C1C(C=O)[C:1]1=[S:4].[O:2]=[CH2:3]
bonds: broken C1-O2, C3-S4
barrier: 1.73 ± 0.03 eV

reactant: N=C1[C@@H](C=O)[C@:1]12[O:2][CH2:3][S:4]2
product: N=C1C(C=O)[C:1]1=[O:2].[CH2:3]=[S:4]
bonds: broken C1-S4, O2-C3
barrier: 2.07 ± 0.03 eV

reactant: O=C[C@H:3]1[C@]2(OCS2)[C:2]1=[NH:1]
product: O=C[CH2:3]C1([C:2]#[N:1])OCS1
bonds: broken N1-H4, C2-C3; formed C3-H4
barrier: 2.74 ± 0.03 eV

---

reactant: N[C:1]1(C#CBr)C2=C(C2)[S:2]1
product: N/[C:1](C#CBr)=C1/CC1=[S:2]
bonds: broken C1-S2
barrier: 0.11 ± 0.03 eV

reactant: N[C:1]1(C#CBr)[S:2]C2=[C:3]1[CH2:4]2
product: N/[C:1](C#CBr)=[C:3]1/C(=[CH2:4])[S:2]1
bonds: broken C1-S2, C3-C4; formed S2-C3
barrier: 0.46 ± 0.03 eV

---

reactant: C(/[CH:3]=[CH:2]/[BH2:1])=[O:4].C1C(=[CH2:5])[N:7]2C1[O:6]2
product: C1=[O+:4][BH2-:1][C@H:2]2[C@H:3]1[O:6][C@@H]1CC(=[N:7]1)[CH2:5]2
bonds: broken O6-N7; formed B1-O4, C2-C5, C3-O6
barrier: 0.70 ± 0.09 eV

reactant: B/C=C/[CH:1]=[O:2].O1C2N1C(=[CH2:3])[CH2:4]2
product: B/C=C/[C@H:1]([OH:2])[CH2:3]C1=[CH:4][C@H]2ON12
bonds: broken C4-H5; formed C1-C3, O2-H5
barrier: 1.64 ± 0.03 eV

---

reactant: CC1(C)S[CH2:3][C:1]1(C)[Br:2]
product: CC1(C)S[CH:3]=[C:1]1C.[BrH:2]
bonds: broken C1-Br2, C3-H4; formed Br2-H4
barrier: 2.33 ± 0.02 eV

reactant: CC1(Br)C[S:1][C:2]1(C)[CH3:3]
product: CC(Br)(C[SH:1])[C:2](C)=[CH2:3]
bonds: broken S1-C2, C3-H4; formed S1-H4
barrier: 2.34 ± 0.09 eV

reactant: C[C:1]1(Br)[CH2:2][S:3][C:4]1(C)C
product: C[C:1](Br)=[CH2:2].C[C:4](C)=[S:3]
bonds: broken C1-C4, C2-S3
barrier: 2.93 ± 0.09 eV